Dissociation: 5 computed examples (gas phase, no zero-point energy; products in contact)

reaction energy, barrier in kcal/mol
N#CCCC([O-])(N=[N+]=[N-])OO>>N#CCCC(=O)OO.[N-]=[N+]=[N-]  -11 ± 1  5 ± 1
CCCCC(C)(Cl)NC>>CCCC/C(C)=[NH+]/C.[Cl-]  +4 ± 1  15 ± 1
C=COC1C(=O)OC([O-])=C1C(F)F>>C=C[O-].O=C1C=C(C(F)F)C(=O)O1  +21 ± 1  23 ± 1
C=C(C)C/N=C(/[O-])F>>C=C(C)CN=C=O.[F-]  +15 ± 1  26 ± 1
C[C@@H]1[C@@H](Br)N(SN)N[C@@H]1F>>C[C@@H]1[C@@H](Br)N=[NH+][C@@H]1F.N[S-]  +32 ± 2  35 ± 2